Calculated reaction energies (electronic energies, gas phase; products apart; machine-learned potential, ±0.03 eV)

Reactant: OC(O)CCC(F)OCF
Product: O.O=CCCC(F)OCF
Reaction energy: 0.46 eV

Reactant: OC(O)CCC(F)OCF
Product: F.OC(O)C/C=C\OCF
Reaction energy: 0.92 eV

Reactant: OC(O)CCC(F)OCF
Product: F.OC(O)C/C=C/OCF
Reaction energy: 0.91 eV

Reactant: OC(O)CCC(F)OCF
Product: O.O/C=C/CC(F)OCF
Reaction energy: 0.86 eV

Reactant: OC(O)CCC(F)OCF
Product: CCC(F)OCF.O=CO
Reaction energy: 0.03 eV

Reactant: OC(O)CCC(F)OCF
Product: O=CF.OC(O)CCCF
Reaction energy: 0.25 eV